Calculated reactions, lowest barriers found (gas phase, no zero-point energy; products apart; ±0.5 kcal/mol)

COC1C=CN=C1

| product | reaction energy (kcal/mol) | barrier (kcal/mol) | kind |
|---|---|---|---|
| COC1=CC=NC1 | -13.7 | 22.0 | [1,5] hydrogen shift |
| COC1C=CC=N1 | -7.1 | 35.3 | [1,5] shift of a group |
| C=O.c1cc[nH]c1 | -13.2 | 53.4 | loss of formaldehyde |